Calculated reactions (electronic energies, gas phase; products apart; closed-shell steps only)

CC(C)=C(CN(C)[CH:2]=[O:3])[NH2:1] → CC(C)=C1CN(C)[CH:2]([OH:3])[NH:1]1 (rearrangement): broken N1–H4; formed N1–C2, O3–H4; barrier 218 ± 3 kJ/mol   reaction energy 40 ± 3 kJ/mol

CC(C)=C(C[N:2](C)[CH:3]=O)[NH2:1] → CC(C)=C(C[NH:2]C)[NH:1][CH:3]=O (rearrangement): broken N1–H4, N2–C3; formed N1–C3, N2–H4; barrier 247 ± 3 kJ/mol   reaction energy 29 ± 3 kJ/mol

CC(C)=C(N)[CH2:1][N:2](C)[CH:3]=O → CC(C)=C(N)[CH3:1].C[N:2]=[C:3]=O (fragmentation): broken C1–N2, C3–H4; formed C1–H4; barrier 341 ± 9 kJ/mol   reaction energy 49 ± 3 kJ/mol

CC(C)=[C:1]([NH2:2])[CH2:3]N(C)C=O → CC(C)=[C:1]=[NH:2].CN(C=O)[CH3:3] (fragmentation): broken C1–C3, N2–H4; formed C3–H4; barrier 475 ± 3 kJ/mol   reaction energy 134 ± 3 kJ/mol

---

CC[C@:2](C)(/N=[CH:1]/C)[C@H:3](N)[CH3:4] → CC/[C:2](C)=N/[CH2:1]C.N[CH:3]=[CH2:4] (fragmentation): broken C2–C3, C4–H5; formed C1–H5; barrier 247 ± 3 kJ/mol   reaction energy 88 ± 3 kJ/mol

C/C=N/[C@@:1]([C@@H](C)N)([CH3:2])[CH2:3]C → C/C=N/[C:1](C(C)N)=[CH:3]\C.[CH4:2] (loss of methane): broken C1–C2, C3–H4; formed C2–H4; barrier 487 ± 3 kJ/mol   reaction energy 73 ± 3 kJ/mol

---

CC([CH2:1]N(C=O)C[c:2]1scc[cH:3]1)=[O:4] → CC1=[CH:1]N(C=O)C[C@H:2]2SC=C[C@@H:3]2[O:4]1 (rearrangement): broken C1–H5; formed C2–H5, C3–O4; barrier 245 ± 4 kJ/mol   reaction energy 95 ± 4 kJ/mol

CC(=O)[CH2:3][N:2](C=O)[CH2:1]c1scc[cH:4]1 → C1=C[CH2:4]C(=[CH2:1])S1.CC(=O)/[CH:3]=[N:2]\C=O (fragmentation): broken C1–N2, C3–H5; formed C4–H5; barrier 275 ± 4 kJ/mol   reaction energy 214 ± 4 kJ/mol

C[C:3](CN(C=O)[CH2:1]c1scc[cH:2]1)=[O:4] → C[C@H:3]1CN(C=O)[CH:1]=C2SC=C[C@@H:2]2[O:4]1 (rearrangement): broken C1–H5; formed C2–O4, C3–H5; barrier 295 ± 4 kJ/mol   reaction energy 92 ± 4 kJ/mol

CC(=O)C[N:2]([CH2:1]c1scc[cH:4]1)[CH:3]=O → C1=C[CH2:4]C(=[CH2:1])S1.CC(=O)C[N:2]=[C:3]=O (fragmentation): broken C1–N2, C3–H5; formed C4–H5; barrier 331 ± 4 kJ/mol   reaction energy 124 ± 4 kJ/mol

C[C:3](CN(C=O)C[c:1]1cc[cH:2]s1)=[O:4] → C[C@:3]12CN(C=O)C[C@@:1]3(C=C[C@@H:2]1S3)[O:4]2 (rearrangement): formed C1–O4, C2–C3; barrier 377 ± 4 kJ/mol   reaction energy 323 ± 4 kJ/mol

CC(=O)CN(C=O)C[c:1]1[cH:2]cc[s:3]1 → CC(=O)CN(C=O)C[CH:1]=[C:2]=CC=[S:3] (rearrangement): broken C1–S3, C2–H4; formed C1–H4; barrier 426 ± 4 kJ/mol   reaction energy 199 ± 4 kJ/mol

---

O=CCN(C=O)[CH2:1][S:2][CH3:3] → O=CCN(C=O)[CH3:1].[S:2]=[CH2:3] (fragmentation): broken C1–S2, C3–H4; formed C1–H4; barrier 286 ± 3 kJ/mol   reaction energy 116 ± 3 kJ/mol

CSCN(C[CH:3]=O)[CH:1]=[O:2] → CSCN1C[C:3](=O)[O:2][CH2:1]1 (rearrangement): broken C3–H4; formed C1–H4, O2–C3; barrier 299 ± 3 kJ/mol   reaction energy -3 ± 3 kJ/mol

O=CN(C[CH:1]=[O:2])C[S:3][CH3:4] → O=CN1C[CH:1]([O:2][CH3:4])[S:3]C1 (rearrangement): broken S3–C4; formed C1–S3, O2–C4; barrier 320 ± 3 kJ/mol   reaction energy 4 ± 3 kJ/mol

O=CCN(CS[CH3:3])[CH:1]=[O:2] → O=CCN1CS[CH2:3][CH:1]1[OH:2] (rearrangement): broken C3–H4; formed C1–C3, O2–H4; barrier 345 ± 3 kJ/mol   reaction energy 39 ± 3 kJ/mol

CSC[N:2]([CH2:1]C=O)[CH:3]=O → CSC/[N:2]=[CH:1]\C=O.O=[CH2:3] (loss of formaldehyde): broken C1–H4, N2–C3; formed C3–H4; barrier 413 ± 3 kJ/mol   reaction energy 195 ± 3 kJ/mol

---

CC[C:2](N)(CN(C)[CH3:3])[CH2:1]C → CC[C:2]1(N)CN(C)[CH2:3]1.C[CH3:1] (loss of ethane): broken C1–C2, C3–H4; formed C1–H4, C2–C3; barrier 426 ± 9 kJ/mol   reaction energy 89 ± 3 kJ/mol

CN(C)C[C:2](N)([CH2:1]C)[CH2:3]C → CN(C)C/[C:2](N)=[CH:1]/C.C[CH3:3] (loss of ethane): broken C1–H4, C2–C3; formed C3–H4; barrier 443 ± 9 kJ/mol   reaction energy 58 ± 3 kJ/mol

CC[C:1](CN(C)C)([NH2:2])[CH2:3][CH3:4] → CC[C:1](CN(C)C)([CH2:3][NH2:2])[CH3:4] (rearrangement): broken C1–N2, C3–C4; formed C1–C4, N2–C3; barrier 505 ± 3 kJ/mol   reaction energy 12 ± 3 kJ/mol

---

C[C@]1(NS)NN[P:1]([SH:2])[C@@H:3]1[F:4] → C[C@]1(NS)NN[P:1]([F:4])[C@H:3]1[SH:2] (rearrangement): broken P1–S2, C3–F4; formed P1–F4, S2–C3; barrier 206 ± 3 kJ/mol   reaction energy -83 ± 3 kJ/mol

C[C@@]1([NH:1]S)[C@@H](F)P(S)N[NH:2]1 → C[C@@]1([N-:1]S)[C@@H](F)P(S)N[NH2+:2]1 ([1,3] hydrogen shift): broken N1–H3; formed N2–H3; barrier 208 ± 3 kJ/mol   reaction energy 173 ± 3 kJ/mol

C[C@@:1]1([NH:2]S)[C@@H](F)P(S)N[NH:3]1 → C[C:1]1=[N:3]NP(S)C1F.S[NH2:2] (fragmentation): broken C1–N2, N3–H4; formed N2–H4; barrier 239 ± 3 kJ/mol   reaction energy 22 ± 3 kJ/mol

C[C@]1(NS)NN[P:1]([SH:2])[C@@H:3]1F → CC(NS)(NN[P:1]=[S:2])[CH2:3]F (rearrangement): broken P1–C3, S2–H4; formed C3–H4; barrier 261 ± 3 kJ/mol   reaction energy -29 ± 3 kJ/mol

---

C=[C:1]1C[C@:2]1([C@H](C)CC)[PH2:3] → C=[CH:1]C[C:2](C(C)CC)=[PH:3] (rearrangement): broken C1–C2, P3–H4; formed C1–H4; barrier 203 ± 3 kJ/mol   reaction energy -62 ± 3 kJ/mol

CC[C@@H:4](C)[C@@:3]1(P)C(=[CH2:1])[CH2:2]1 → CC/[C:4](C)=[C:3](\P)C([CH3:1])=[CH2:2] (rearrangement): broken C2–C3, C4–H5; formed C1–H5; barrier 307 ± 9 kJ/mol   reaction energy -78 ± 3 kJ/mol

CC[C@@H](C)[C@@]1(P)[C:2](=[CH2:1])[CH2:3]1 → CC[C@@H](C)[C@@](P)([C:2]#[CH:1])[CH3:3] (rearrangement): broken C1–H4, C2–C3; formed C3–H4; barrier 350 ± 9 kJ/mol   reaction energy -3 ± 3 kJ/mol

C[C@H](C[CH3:3])[C@]1(P)C[C:2]1=[CH2:1] → C[C@@H]1C[CH2:3][C@@:2]2([CH3:1])C[C@@]12P (rearrangement): broken C3–H4; formed C1–H4, C2–C3; barrier 375 ± 3 kJ/mol   reaction energy -126 ± 3 kJ/mol

---

OCO[C:1]1([Cl:2])N=C[CH2:3]O1 → OCO[c:1]1nc[cH:3]o1.[ClH:2] (loss of hydrogen chloride): broken C1–Cl2, C3–H4; formed Cl2–H4; barrier 92 ± 3 kJ/mol   reaction energy 6 ± 3 kJ/mol

O[CH2:1][O:2][C:3]1(Cl)N=[CH:4]CO1 → Cl[C:3]1=N[CH2:4]CO1.O[CH:1]=[O:2] (loss of formic acid): broken C1–H5, O2–C3; formed C4–H5; barrier 207 ± 3 kJ/mol   reaction energy -21 ± 3 kJ/mol

ClC1([O:3][CH2:2][OH:1])N=CCO1 → ClC1([OH:3])N=CCO1.[O:1]=[CH2:2] (loss of formaldehyde): broken O1–H4, C2–O3; formed O3–H4; barrier 221 ± 3 kJ/mol   reaction energy 70 ± 3 kJ/mol

OCO[C:1]1(Cl)N=[CH:2][CH2:3][O:4]1 → OCO/[C:1](Cl)=N/[CH2:2][CH:3]=[O:4] (rearrangement): broken C1–O4, C3–H5; formed C2–H5; barrier 267 ± 3 kJ/mol   reaction energy 21 ± 3 kJ/mol